Easiest reactions found, calculated (gas phase, electronic energies; reactants and products apart; machine-learned potential, ±0.8 kcal/mol)

product, barrier, reaction energy (kcal/mol)

N=CC(=O)CF.NC(=O)C=O
N=C(C=O)OC(N)C(=O)CF	20.1	-3.6  (addition)
N[C]OC(N)C(=O)CF.[C-]#[O+]	50.5	23.7
N=CC(O)(CF)NC(=O)C=O	51.1	-14.4  (addition)